Loss of hydrogen fluoride, calculated (gas phase, electronic energies; products apart; closed-shell steps only)

barrier, reaction energy in kJ/mol
C/C(C(=O)F)=C1\CN1 → CC(=C=O)C1=NC1.F: 151 ± 2, +109 ± 2
CNC(C)(F)C(=C=O)CO → C/N=C(/C)C(=C=O)CO.F: 163 ± 3, +58 ± 3
CN[C@H](Cl)[C@H](F)NC → CN/C=C(\Cl)NC.F: 186 ± 2, +83 ± 2
CN[C@H](Cl)[C@H](F)NC → C/N=C/C(Cl)NC.F: 197 ± 2, +60 ± 2
OC1SCCN1F → F.OC1=NCCS1: 206 ± 2, -196 ± 2
CC(F)ON → C=CON.F: 218 ± 2, +95 ± 1
C=C(C)C(C)(F)CC=O → C=C(C)C(=C)CC=O.F: 242 ± 3, +55 ± 3
CC[C@H]1CP(C)[C@@H]1F → CCC1=CP(C)C1.F: 247 ± 2, +43 ± 2
C[C@H](F)C[C@@H]1C[C@H]1C → C=CC[C@@H]1C[C@H]1C.F: 255 ± 2, +73 ± 2
C/N=C1\OC[C@H]1[C@H](C)F → C/C=C1\CO\C1=N/C.F: 259 ± 3, +63 ± 3
O=C1O[C@H](F)C[C@H]1F → F.O=C1OC=CC1F: 263 ± 2, +88 ± 2
C=N[C@]12NC[C@H]([C@H]1Cl)N2F → C=NC1=NCN=CC1Cl.F: 269 ± 9, -223 ± 3
C[C@@H](F)[C@H](C)NO → C/C=C(/C)NO.F: 276 ± 2, +54 ± 2
CC(F)OC(S)(Br)Br → C=COC(S)(Br)Br.F: 277 ± 2, +86 ± 2
FCC1NNCO1 → C=C1NNCO1.F: 296 ± 2, +30 ± 2
CC1COC(Br)=C=C1F → CC1=C=C=C(Br)OC1.F: 325 ± 3, +178 ± 3
N#CC1(F)CS1 → F.N#CC1=CS1: 330 ± 2, +165 ± 2